Calculated reactions (gas phase, no zero-point energy; relative to separate molecules; products apart, ions in contact; closed-shell steps only; machine-learned potential)

CP(C)/[CH:1]=[CH:2]/CCl.c1c[cH:4]o[cH:3]1>>CP(C)[C@H:1]1[C@H:2](CCl)[C@@H:3]2C=C[C@H:4]1O2
formed C1–C4, C2–C3
barrier 1.05 ± 0.04 eV, energy change -0.58 ± 0.04 eV

CP(C)/[CH:1]=C/[CH2:2]Cl.c1c[cH:3][cH:4]o1>>CP(C)[C@H:1](/C=[CH:2]\Cl)[C@H:3]1C=CO[CH2:4]1
broken C2–H5; formed C1–C3, H5–C4
barrier 1.84 ± 0.04 eV, energy change -0.27 ± 0.04 eV

CP(C)/[CH:1]=C/[CH2:2]Cl.c1c[cH:3][cH:4]o1>>CP(C)[C@H:1](/C=[CH:2]\Cl)[C@@H:3]1C=CO[CH2:4]1
broken C2–H5; formed C1–C3, H5–C4
barrier 1.89 ± 0.04 eV, energy change -0.20 ± 0.04 eV

CP(C)/[CH:1]=C/CCl.c1c[cH:3]o[cH:2]1>>CP(C)/[C:1](=C/CCl)[CH:2]1C=C[CH2:3]O1
broken C1–H4; formed C1–C2, H4–C3
barrier 2.45 ± 0.04 eV, energy change -0.19 ± 0.04 eV

---

Cc1c[cH:1]c(/C=C/CCl)c[cH:2]1.c1c[cH:3][cH:4]o1>>CC1=C[C@H:1]2C(/C=C/CCl)=C[C@@H:2]1[C@@H:3]1C=CO[C@H:4]21
formed C1–C4, C2–C3
barrier 1.73 ± 0.05 eV, energy change +0.47 ± 0.05 eV

---

CS(=O)/[CH:1]=C/[CH2:2]Cl.c1c[cH:3][cH:4]o1>>CS(=O)[CH:1](/C=[CH:2]\Cl)[CH:3]1C=CO[CH2:4]1
broken C2–H5; formed C1–C3, H5–C4
barrier 1.85 ± 0.04 eV, energy change -0.31 ± 0.04 eV

CS(/C=[CH:1]/CCl)=[O:2].c1c[cH:3][cH:4]o1>>C[S+]1[CH-][CH:1](CCl)[CH:4]2OC=C[CH:3]2[O:2]1
formed C1–C4, O2–C3
barrier 2.02 ± 0.04 eV, energy change +0.72 ± 0.04 eV

CS(/C=[CH:1]/CCl)=[O:2].c1c[cH:3]co1>>C[S+]([CH-][CH:1](CCl)[c:3]1ccoc1)[OH:2]
broken C3–H4; formed C1–C3, O2–H4
barrier 2.23 ± 0.04 eV, energy change +0.06 ± 0.04 eV

---

Cl[CH2:2]/C=[CH:1]/C1CCC1.c1c[cH:3][cH:4]o1>>Cl/[CH:2]=C\[C@@H:1](C1CCC1)[C@H:4]1OC=C[CH2:3]1
broken C2–H5; formed C1–C4, H5–C3
barrier 1.75 ± 0.04 eV, energy change -0.37 ± 0.04 eV

ClC/[CH:1]=C/[CH:2]1CCC1.c1c[cH:3][cH:4]o1>>ClC[C@H:1](C=[C:2]1CCC1)[C@@H:3]1C=CO[CH2:4]1
broken C2–H5; formed C1–C3, H5–C4
barrier 1.91 ± 0.04 eV, energy change -0.25 ± 0.04 eV

---

COC(=O)/[CH:1]=[CH:2]/CCl.N[NH2:3]>>COC(=O)[CH2:1][CH:2](CCl)[NH:3]N
broken N3–H4; formed C1–H4, C2–N3
barrier 1.41 ± 0.03 eV, energy change -1.01 ± 0.03 eV

CO[C:1](/C=C/CCl)=[O:2].N[NH2:3]>>CO[C:1](/C=C/CCl)([OH:2])[NH:3]N
broken N3–H4; formed C1–N3, O2–H4
barrier 1.66 ± 0.03 eV, energy change +0.06 ± 0.03 eV

---

FC/[CH:1]=[CH:2]/CCl.N[NH2:3]>>N[NH:3][CH:2](CCl)[CH2:1]CF
broken N3–H4; formed C1–H4, C2–N3
barrier 1.78 ± 0.02 eV, energy change -0.97 ± 0.02 eV

FC/[CH:1]=[CH:2]/CCl.N[NH2:3]>>N[NH:3][CH:1](CF)[CH2:2]CCl
broken N3–H4; formed C1–N3, C2–H4
barrier 1.82 ± 0.02 eV, energy change -0.96 ± 0.02 eV

---

C#CC/[CH:1]=[CH:2]/CCl.N[NH2:3]>>C#CC[CH2:1][CH:2](CCl)[NH:3]N
broken N3–H4; formed C1–H4, C2–N3
barrier 2.15 ± 0.03 eV, energy change -0.95 ± 0.03 eV

---

CO/[CH:1]=[CH:2]/CCl.N[NH2:3]>>CO[CH:1]([CH2:2]CCl)[NH:3]N
broken N3–H4; formed C1–N3, C2–H4
barrier 2.04 ± 0.02 eV, energy change -0.99 ± 0.02 eV

CO/[CH:1]=[CH:2]/CCl.N[NH2:3]>>CO[CH2:1][CH:2](CCl)[NH:3]N
broken N3–H4; formed C1–H4, C2–N3
barrier 2.66 ± 0.02 eV, energy change -0.81 ± 0.02 eV

---

ClC/[CH:2]=[CH:1]/Cl.N[NH2:3]>>N[NH:3][CH:1](Cl)[CH2:2]CCl
broken N3–H4; formed C1–N3, C2–H4
barrier 1.99 ± 0.02 eV, energy change -1.27 ± 0.02 eV

---

C[C:1](N/C=C/CCl)=[O:2].N[NH2:3]>>C[C:1](N/C=C/CCl)([OH:2])[NH:3]N
broken N3–H4; formed C1–N3, O2–H4
barrier 1.60 ± 0.03 eV, energy change +0.01 ± 0.03 eV

CC(=O)N/[CH:1]=[CH:2]/CCl.N[NH2:3]>>CC(=O)N[CH:1]([CH2:2]CCl)[NH:3]N
broken N3–H4; formed C1–N3, C2–H4
barrier 1.82 ± 0.03 eV, energy change -0.78 ± 0.03 eV

C[C:2](=O)[NH:1]/C=C/CCl.N[NH2:3]>>C[C:2](=O)[NH:3]N.ClC/C=C/[NH2:1]
broken N1–C2, N3–H4; formed N1–H4, C2–N3
barrier 1.93 ± 0.03 eV, energy change -0.17 ± 0.03 eV

N[NH2:3].O=[C:1](N/C=C/CCl)[CH3:2]>>N[NH:3][C:1](=O)N/C=C/CCl.[CH4:2]
broken C1–C2, N3–H4; formed C1–N3, C2–H4
barrier 3.59 ± 0.03 eV, energy change -0.49 ± 0.03 eV

---

C(=[CH2:1])[CH2:2][Cl:3].N[NH2:4]>>N[NH2+:4][CH2:1]C=[CH2:2].[Cl-:3]
broken C2–Cl3; formed C1–N4
barrier 1.06 ± 0.02 eV, energy change -0.54 ± 0.02 eV

ClC[CH:2]=[CH2:1].N[NH2:3]>>N[NH:3][CH2:1][CH2:2]CCl
broken N3–H4; formed C1–N3, C2–H4
barrier 1.95 ± 0.02 eV, energy change -0.94 ± 0.02 eV

ClC[CH:2]=[CH2:1].N[NH2:3]>>N[NH:3][CH:2](CCl)[CH3:1]
broken N3–H4; formed C1–H4, C2–N3
barrier 2.38 ± 0.02 eV, energy change -1.06 ± 0.02 eV

---

N[NH2:3].Nc1ccc(/[CH:1]=[CH:2]/CCl)cc1>>Nc1ccc([CH2:1][CH:2](CCl)[NH:3]N)cc1
broken N3–H4; formed C1–H4, C2–N3
barrier 2.39 ± 0.04 eV, energy change -0.85 ± 0.04 eV